Lowest calculated barriers found (electronic energies, gas phase; products apart; ±0.5 kcal/mol)

# CC(CC(O)O)C(C)(C)O

| product | barrier (kcal/mol) | reaction energy (kcal/mol) |
|---|---|---|
| CC(CC=O)C(C)(C)O.O | 45 | 13 |
| CC(C)=C(C)CC(O)O.O | 67 | 18 |
| CC(/C=C/O)C(C)(C)O.O | 74 | 22 |
| C.CC(=O)C(C)CC(O)O | 91 | 8 |
| CC(C)=O.CCCC(O)O | 93 | 13 |

# B[C@@H](C)[C@@H](C)C#CCl

| product | barrier (kcal/mol) | reaction energy (kcal/mol) |
|---|---|---|
| C[C@@H]1B/C(=C/Cl)[C@@H]1C | 37 | -26 |
| C[C@@H]1BC(Cl)=C[C@@H]1C | 39 | -52 |
| B=CC.CC=C=CCl | 64 | 32 |